Calculated start, saddle point and product (gas phase, no zero-point energy; ±0.6 kcal/mol)

BC/C(=C\Br)C1=C(C)C1 → C=C(C)C1BC/C1=C\Br

Start (Å)
B -2.559 1.015 0.566
C -1.816 -0.291 0.993
C -0.728 -0.753 0.081
C -0.754 -1.861 -0.672
Br -2.177 -3.091 -0.688
C 0.438 0.103 -0.019
C 1.672 0.335 -0.353
C 2.965 -0.086 -0.923
C 0.952 1.486 0.301
H -2.311 1.577 -0.454
H -3.403 1.451 1.284
H -1.406 -0.106 1.994
H -2.567 -1.072 1.143
H 0.045 -2.130 -1.344
H 3.767 0.080 -0.204
H 3.198 0.505 -1.810
H 2.952 -1.139 -1.197
H 0.627 2.327 -0.307
H 1.192 1.746 1.329

Saddle point (Å), 36.9 kcal/mol above the start
B -1.287 1.069 0.336
C -1.477 -0.529 0.792
C -0.744 -1.217 -0.334
C -0.853 -2.383 -0.968
Br -2.001 -3.723 -0.339
C 0.120 -0.130 -0.690
C 1.088 0.641 -0.259
C 2.563 0.480 -0.337
C 0.256 1.654 0.500
H -1.406 0.999 -0.918
H -2.153 1.829 0.684
H -1.011 -0.778 1.748
H -2.519 -0.846 0.800
H -0.297 -2.645 -1.854
H 2.978 0.506 0.671
H 2.997 1.312 -0.892
H 2.850 -0.452 -0.817
H 0.354 2.651 0.066
H 0.630 1.656 1.528

Product (Å), -27.1 kcal/mol from the start
B -1.568 0.731 0.162
C -1.489 -0.758 0.716
C -0.653 -1.009 -0.524
C -0.482 -2.080 -1.286
Br -1.156 -3.772 -0.791
C -0.350 0.451 -0.815
C 0.798 0.995 0.034
C 1.889 0.052 0.436
C 0.799 2.284 0.399
H -0.271 0.767 -1.852
H -2.283 1.661 0.341
H -0.908 -0.837 1.639
H -2.390 -1.359 0.829
H 0.032 -2.078 -2.235
H 2.649 0.562 1.024
H 2.358 -0.386 -0.447
H 1.494 -0.780 1.020
H 0.005 2.953 0.100
H 1.616 2.700 0.971

Changing bonds at start, saddle and product (Å; atoms numbered as listed): B1–H10 1.19, 1.26, 2.40; C6–C9 1.51, 2.15, 2.48; B1–C6 3.19, 2.11, 1.59; C6–H10 3.15, 1.91, 1.09